Loss of hydrogen, calculated barrier and reaction energy (electronic energies, gas phase; products apart; closed-shell steps only; ±0.5 kcal/mol)

(barrier, reaction energy; kcal/mol)
ClCN1CC=NC1 | ClCn1ccnc1.[H][H] | 55.5 | 10.8
CN(C)C1C=CCCC1 | C=[N+]([CH2-])C1C=CCCC1.[H][H] | 70.3 | 59.9
OPCCS | OP1CCS1.[H][H] | 70.6 | 10.6
CNCC(O)[SiH3] | CNCC(=O)[SiH3].[H][H] | 92.7 | 27.1
C=C(CF)C(N)OC | C=C(CF)C(=N)OC.[H][H] | 98.8 | 18.9
CC(C)(C)C(F)NP | CC1(C)CPNC1F.[H][H] | 100.9 | 13.8